[4+2] cycloaddition, calculated (gas phase, electronic energies; relative to separate molecules; from a machine-learned potential, ±0.7 kcal/mol)

reaction energy in kcal/mol
- C#C[SiH2]Cl.C1=CCC=C1 → Cl[SiH2]C1=C[C@H]2C=C[C@@H]1C2: -29
- C1=CCC=C1.CC(=O)[SiH2]Cl → C[C@]1([SiH2]Cl)O[C@@H]2C=C[C@H]1C2: -10
- C#CC[SiH2]Cl.C1=CCC=C1 → Cl[SiH2]CC1=C[C@H]2C=C[C@@H]1C2: -32
- C=CC=C.Cl[SiH2]c1ccco1 → Cl[SiH2][C@]12CC=CC[C@H]1C=CO2: -21
- C=CC(=C)C.C=CC[SiH2]Cl → CC1=CCC(C[SiH2]Cl)CC1: -44
- C#CCF.C=C1C2=NC12 → FCC1=CCC2=C3C2N13: -8
- C=C[SiH2]Cl.Oc1ccccc1 → OC1=C[C@H]2C=C[C@@H]1C[C@@H]2[SiH2]Cl: 2
- C=CO.Cl[SiH2]c1ccc(Cl)cc1 → O[C@H]1C[C@H]2C=C(Cl)[C@@H]1C=C2[SiH2]Cl: -1
- Cl[SiH2]c1ccncc1.c1cc[nH]c1 → Cl[SiH2]C1=C[C@H]2N=C[C@@H]1[C@H]1C=CN[C@H]12: 13
- Cl[SiH2]Oc1ccccc1.c1ccoc1 → Cl[SiH2]O[C@@]12C=C[C@@H](C=C1)[C@H]1OC=C[C@H]12: 16